[R]CN=C=O with hydroxide (substitution at carbon): calculated barriers for 6 substituents R (gas phase, electronic energies; relative to the pair in contact; products in contact; lowest routes found; ±0.6 kcal/mol)

R = 4-pyridyl: O=C=NCc1ccncc1.[OH-] → N#C[O-].OCc1ccncc1

barrier relative to R = H, reaction energy (kcal/mol)
- 2-thienyl  4.2  -39.2
- 4-pyridyl  4.9  -30.7
- chloromethyl  6.3  -31.7
- 4-(trifluoromethyl)phenyl  5.5  -30.3
- H  0.0  -42.0
- propargyl  4.9  -29.7
(R = H: 13.7 kcal/mol)